Calculated reaction energies (electronic energies, gas phase; reactants and products apart; closed-shell steps only; ±0.6 kcal/mol)

Reactions of NSC1=C(Cl)CC1
1. C=C(Cl)C(=C)SN; energy change -5 kcal/mol  (ring opening)
2. N.S=C1CC=C1Cl; energy change 8 kcal/mol  (loss of ammonia)
3. N=[S+][C-]1CCC1Cl; energy change 19 kcal/mol  ([1,4] hydrogen shift)

* * *

Reactions of C#CNC(C)=O.CS
1. C#CNC(C)(O)SC; energy change 1 kcal/mol  (addition)
2. CSC[C]NC(C)=O; energy change 0 kcal/mol  (addition)
3. C#CN.CSC(C)=O; energy change 2 kcal/mol

* * *

Reactions of C#C.Nc1ccccc1
1. C=CC1C=CC=CC1=N; energy change -10 kcal/mol  (addition)
2. NC12C=CC(C=C1)C=C2; energy change -2 kcal/mol  ([4+2] cycloaddition)
3. NC1=C[C@H]2C=C[C@@H]1C=C2; energy change -5 kcal/mol  ([4+2] cycloaddition)
4. C#CC1C=CCC(N)=C1; energy change 9 kcal/mol  (addition)
5. C#C[C@H]1C=C[C@H](N)C=C1; energy change 15 kcal/mol  (addition)
6. C=CC1C=C=CC=C1N; energy change 37 kcal/mol  (addition)

* * *

Reactions of C#CS(C)(=O)=O.NN
1. [CH-]=C([NH2+]N)S(C)(=O)=O; energy change 14 kcal/mol  (addition)
2. C#CS(C)(=O)(O)NN; energy change 41 kcal/mol  (addition)

* * *

Reactions of CCC(C)(CPC)PC
1. C=C(CC)CPC.CP; energy change 23 kcal/mol
2. CC/C(C)=P/C.CPC; energy change 18 kcal/mol
3. CC/C(C)=P\C.CPC; energy change 18 kcal/mol

* * *

Reactions of C#CS(C)(=O)=O.F
1. CS(=O)(O)=C=CF; energy change 17 kcal/mol  (addition)
2. C=C(F)S(C)(=O)=O; energy change -30 kcal/mol  (addition)

* * *

Reactions of C[C@@H]1O[C@H](O)[Si@@H](C)N1C#N
1. C[C@H](O)N(C#N)[Si@H](C)C=O; energy change 3 kcal/mol

* * *

Reactions of Cc1ccc(C(=O)CCC(=O)C=O)cc1
1. Cc1ccc(C2(O)CC=C(C=O)O2)cc1; energy change 7 kcal/mol